Reactions found by calculation (gas phase, electronic energies; reactants and products apart; closed-shell steps only; from a machine-learned potential)

C=[C:1](C=[NH:2])[S:3][CH2:4]Cl>>C=[C:1]=C[NH2:2].Cl[CH:4]=[S:3]
broken C1-S3, C4-H5; formed N2-H5
reaction energy 39.9 ± 0.5 kcal/mol   barrier 52.8 ± 0.5 kcal/mol

ClCSC(C=[NH:2])=[CH2:1]>>ClCSC1=C[NH:2][CH2:1]1
formed C1-N2
reaction energy 19.0 ± 0.5 kcal/mol   barrier 54.7 ± 0.5 kcal/mol

N=CC(S[CH2:2]Cl)=[CH2:1]>>N=C[C-](/[S+]=[CH:2]/Cl)[CH3:1]
broken C2-H3; formed C1-H3
reaction energy 28.1 ± 0.5 kcal/mol   barrier 72.5 ± 2.1 kcal/mol

N=C[C:2](=[CH2:1])[S:3]CCl>>ClC[SH:3].N=C[C:2]#[CH:1]
broken C1-H4, C2-S3; formed S3-H4
reaction energy 40.8 ± 0.5 kcal/mol   barrier 83.2 ± 2.1 kcal/mol

C=[C:1](SCCl)[CH:2]=[NH:3]>>C=[CH:1]SCCl.[CH:2]#[N:3]
broken C1-C2, N3-H4; formed C1-H4
reaction energy 13.3 ± 0.5 kcal/mol   barrier 104.3 ± 0.5 kcal/mol

CC/[N:1]=C1\CCC(C)N[NH:2]1>>CC[NH:1]C1=[N:2]NC(C)CC1
broken N2-H3; formed N1-H3
reaction energy -7.8 ± 0.7 kcal/mol   barrier 47.2 ± 0.7 kcal/mol

CC/[N:1]=[C:2]1\CCC(C)[NH:3]N1>>CC[NH:1][C@@:2]12CC[C@H](C)[N:3]1N2
broken N3-H4; formed N1-H4, C2-N3
reaction energy 11.1 ± 0.7 kcal/mol   barrier 71.5 ± 0.7 kcal/mol

CC1CC/C(=[N:3]\[CH2:2][CH3:1])NN1>>CC1CCC(=[NH:3])NN1.[CH2:1]=[CH2:2]
broken C1-H4, C2-N3; formed N3-H4
reaction energy 21.2 ± 0.7 kcal/mol   barrier 72.5 ± 0.7 kcal/mol

CC/[N:1]=C1/NNC(C)C[CH2:2]1>>CC[NH:1]C1=[CH:2]CC(C)NN1
broken C2-H3; formed N1-H3
reaction energy 7.3 ± 0.7 kcal/mol   barrier 82.4 ± 0.7 kcal/mol

F[C:1]1=[C:2](Br)ON1.NO/[C:3](Cl)=C\[OH:4]>>NO[C@@:3](Cl)(C=[O:4])[C@@:2]1(Br)ON[C@@H:1]1F
broken O4-H5; formed C1-H5, C2-C3
reaction energy -47.7 ± 0.8 kcal/mol   barrier 23.9 ± 0.8 kcal/mol